Calculated reactions (gas phase, no zero-point energy)

CCCN(C)C([NH2:1])=[O:2]>>CCCN(C)C(=[NH:1])[OH:2]
broken N1-H3; formed O2-H3
Ea = 45.2 ± 0.6 kcal/mol

CCC[N:1](C)C(=O)[NH2:2]>>CCC[NH+:1](C)C([O-])=[NH:2]
broken N2-H3; formed N1-H3
Ea = 46.4 ± 0.6 kcal/mol

C[CH2:1][CH2:2][N:3](C)C(N)=[O:4]>>C/[N:3]=C(\N)[OH:4].C[CH:1]=[CH2:2]
broken C1-H5, C2-N3; formed O4-H5
Ea = 62.9 ± 0.6 kcal/mol

C[CH2:1][CH2:2][N:3](C)C(N)=O>>C[CH:1]=[CH2:2].C[NH:3]C(N)=O
broken C1-H4, C2-N3; formed N3-H4
Ea = 85.0 ± 0.6 kcal/mol


C[C:1](C1CN/[C:3]1=C/[OH:4])=[O:2]>>C[C@@:1]1([OH:2])[C@H]2CN[C@:3]21C=[O:4]
broken O4-H5; formed C1-C3, O2-H5
Ea = 25.4 ± 0.6 kcal/mol

C[C:1](C1CN/C1=C/[OH:3])=[O:2]>>C[C@@:1]1([OH:2])[C@H]2CNC2=C[O:3]1
broken O3-H4; formed C1-O3, O2-H4
Ea = 58.2 ± 0.6 kcal/mol

C[C:1](C1C[NH:3]/C1=[CH:4]/O)=[O:2]>>C[C@:1]1([OH:2])[C@H]2C[N:3]=C2[C@@H:4]1O
broken N3-H5; formed C1-C4, O2-H5
Ea = 60.2 ± 0.6 kcal/mol

CC(=O)C1CN/[C:1]1=C/[OH:2]>>CC(=O)[C@H]1CN[C@@H:1]1C=[O:2]
broken O2-H3; formed C1-H3
Ea = 68.6 ± 0.6 kcal/mol

C[C:1](=O)[CH:2]1CN/C1=C/[OH:3]>>C(C1=[CH:2]CN1)=[O:3].C[CH:1]=O
broken C1-C2, O3-H4; formed C1-H4
Ea = 71.3 ± 2.1 kcal/mol

CC(=O)C1C[NH:1]/[C:2]1=[CH:3]/O>>CC(=O)[C@H]1C[N:1]2[C@@H:2]1[C@@H:3]2O
broken N1-H4; formed N1-C3, C2-H4
Ea = 74.7 ± 0.6 kcal/mol